Computed reactant, transition state and product (electronic energies, gas phase; ±0.014 eV)

CC#C/C=C/OCC → CC=C=C[C@H]1O[C@H]1C

Start (Å)
C 0.591 -0.849 0.834
C 0.203 -0.639 -0.430
O -0.215 -1.651 -1.222
C -0.808 -1.234 -2.450
C 1.068 0.207 1.657
C 1.470 1.089 2.381
C 1.948 2.162 3.247
C -2.214 -0.712 -2.248
H 0.545 -1.850 1.242
H 0.228 0.348 -0.878
H -0.808 -2.120 -3.081
H -0.172 -0.481 -2.920
H 2.272 1.764 4.207
H 2.791 2.680 2.794
H 1.161 2.892 3.432
H -2.643 -0.416 -3.204
H -2.844 -1.479 -1.803
H -2.213 0.157 -1.590

Saddle point (Å), 3.64 eV above the start
C 0.438 -1.427 1.219
C 0.914 -1.550 -0.095
O 0.227 -2.155 -1.099
C -0.240 -0.740 -1.208
C 0.592 -0.105 1.558
C 0.558 0.996 0.920
C 0.955 2.419 0.921
C -1.723 -0.689 -0.977
H -0.373 -2.039 1.585
H 1.883 -1.138 -0.360
H 0.112 -0.369 -2.166
H 0.130 0.308 -0.310
H 1.437 2.696 1.855
H 1.647 2.612 0.102
H 0.088 3.061 0.772
H -2.089 0.312 -1.197
H -2.237 -1.409 -1.613
H -1.954 -0.915 0.063

Product (Å), 0.34 eV from the start
C 0.205 -0.794 0.812
C 0.788 -1.390 -0.424
O 0.368 -2.721 -0.734
C -0.022 -1.662 -1.617
C 0.066 0.497 0.981
C -0.062 1.790 1.137
C 0.997 2.678 1.726
C -1.482 -1.343 -1.688
H -0.100 -1.483 1.591
H 1.852 -1.227 -0.567
H 0.502 -1.688 -2.567
H -0.992 2.255 0.827
H 1.883 2.105 1.987
H 1.281 3.456 1.016
H 0.627 3.174 2.623
H -1.627 -0.362 -2.140
H -2.001 -2.082 -2.297
H -1.922 -1.337 -0.695

Changing bonds at start, saddle and product (Å; atoms numbered as listed): C4–H12 1.09, 1.43, 4.72; C2–C4 2.34, 1.80, 1.47; C6–H12 5.77, 1.47, 1.08